Lowest calculated barriers found (gas phase, electronic energies; products apart; closed-shell steps only)

reaction, barrier, reaction energy (kcal/mol)
CCC(C)(O)/C(C=O)=C(/C)O >> CC.CC(=O)/C(C=O)=C(\C)O  60.7 ± 0.4  -0.7 ± 0.4
CCC(C)(O)/C(C=O)=C(/C)O >> C/C(O)=C(/C=O)C(C)O.C=C  70.9 ± 0.4  22.9 ± 0.5
CCC(C)(O)/C(C=O)=C(/C)O >> C.CCC(=O)/C(C=O)=C(/C)O  73.1 ± 0.5  -3.4 ± 0.4
CCC(C)(O)/C(C=O)=C(/C)O >> C=C=C(C=O)C(C)(O)CC.O  77.2 ± 0.5  29.5 ± 0.4
CCC(C)(O)/C(C=O)=C(/C)O >> C/C(O)=C/C=O.CCC(C)=O  77.8 ± 0.5  1.2 ± 0.4
CCC(C)(O)/C(C=O)=C(/C)O >> CC[C@]1(C)O[C@]1(C=O)[C@@H](C)O  89.5 ± 0.5  18.2 ± 0.4
CCC(C)(O)/C(C=O)=C(/C)O >> C.CCC(C)(O)C(=C=O)C=O  91.7 ± 0.4  12.9 ± 0.5
CCC[C@H](S)CS[C@H](C)Cl >> C[CH-][S+](Cl)CC(S)CCC  39.5 ± 0.7  27.8 ± 0.7
CCC[C@H](S)CS[C@H](C)Cl >> CCC/C=C/SC(C)Cl.S  68.7 ± 0.7  19.4 ± 0.7
CCC[C@H](S)CS[C@H](C)Cl >> CC/C=C\CSC(C)Cl.S  72.7 ± 0.7  21.3 ± 0.7
CCC[C@H](S)CS[C@H](C)Cl >> CCCC=S.CSC(C)Cl  83.0 ± 2.1  21.7 ± 0.7
C=C=C(C)/C(S)=C(\C)OC >> C=C/C(C)=C(/S)C(=C)OC  28.2 ± 0.7  -15.8 ± 0.7
C=C=C(C)/C(S)=C(\C)OC >> C=C1C(C)=C(S)C1(C)OC  29.6 ± 0.7  -10.4 ± 0.7
C=C=C(C)/C(S)=C(\C)OC >> C=C=C(C)/C(SC)=C(\C)O  49.7 ± 2.1  -16.8 ± 0.7